Easiest calculated reactions found for O=[N+]([O-])/C=C/CO, by partner (electronic energies, gas phase; relative to separate molecules; from a machine-learned potential)

barrier and reaction energy in kcal/mol
hydrogen chloride → [O-]/[N+](O)=C/C(Cl)CO   13.5 ± 0.6   -4.0 ± 0.6
methyl azide → CN1N=N[C@@H]([N+](=O)[O-])[C@@H]1CO   14.8 ± 0.8   -25.6 ± 0.8
methanethiol → CSC(/C=[N+](/[O-])O)CO   18.4 ± 0.7   -10.1 ± 0.6
phosphine → OC/C=C/N(O)OP   37.3 ± 2.1   -8.2 ± 0.6
water → O=[N+]([O-])CC(O)CO   45.6 ± 0.6   -15.9 ± 0.6